Easiest reactions found, calculated (electronic energies, gas phase; reactants and products apart; closed-shell steps only; machine-learned potential)

Reactions of CC1(C[SiH3])C=N1
  C=C(C)/C=N\[SiH3]   activation energy 145 ± 2 kJ/mol, ΔE -130 ± 2 kJ/mol
  [C-]#[N+]C(C)C[SiH3]   activation energy 173 ± 2 kJ/mol, ΔE -84 ± 2 kJ/mol
  C=C(C)/N=C\[SiH3]   activation energy 205 ± 2 kJ/mol, ΔE -64 ± 2 kJ/mol
  CC1=NC1C[SiH3]   activation energy 343 ± 2 kJ/mol, ΔE -19 ± 2 kJ/mol  ([1,3] shift of a group)

---

Reactions of C=CCCO[C@]1(C)C[C@H]1F
  C=CCCO/C(C)=C(\C)F   activation energy 284 ± 3 kJ/mol, ΔE -51 ± 3 kJ/mol
  C=CCCOC1(C)C=C1.F   activation energy 328 ± 3 kJ/mol, ΔE 138 ± 3 kJ/mol  (loss of hydrogen fluoride)

---

Reactions of CC1=C2C(=S)C12.O=c1son(Cl)c1=S
  CC1=CC(=S)[C@]12S[C@]21C(=O)SON1Cl   activation energy -33 ± 4 kJ/mol, ΔE -342 ± 4 kJ/mol

---

Reactions of O=C1CCSN=N1
  N#N.O=C1CCS1   activation energy 94 ± 2 kJ/mol, ΔE -226 ± 2 kJ/mol  (loss of nitrogen)
  C=C.O=C=NN=S   activation energy 231 ± 2 kJ/mol, ΔE 178 ± 2 kJ/mol  (retro-[4+2] cycloaddition)
  OC1=CCSN=N1   activation energy 297 ± 3 kJ/mol, ΔE 31 ± 2 kJ/mol  ([1,3] hydrogen shift)
  CC1SN=NC1=O   activation energy 396 ± 2 kJ/mol, ΔE -41 ± 2 kJ/mol

---

Reactions of C/C(=C/C=S)CN
  CC(/C=C\S)=C/N   activation energy 103 ± 2 kJ/mol, ΔE -15 ± 2 kJ/mol  ([1,5] hydrogen shift)
  C=C(C)/C=C\SN   activation energy 210 ± 2 kJ/mol, ΔE 27 ± 2 kJ/mol  ([1,5] shift of a group)
  C/C(=C/N)C1CS1   activation energy 214 ± 9 kJ/mol, ΔE -12 ± 2 kJ/mol
  CC1=CCSNC1   activation energy 238 ± 2 kJ/mol, ΔE -21 ± 2 kJ/mol
  CC(=C=CS)CN   activation energy 268 ± 2 kJ/mol, ΔE 68 ± 2 kJ/mol  ([1,3] hydrogen shift)

---

Reactions of C[C@]1(N)CC=C[C@@]1(N)F
  CC1(N)CC=CC1=N.F   activation energy 145 ± 3 kJ/mol, ΔE 43 ± 3 kJ/mol  (loss of hydrogen fluoride)
  CC1(N)C=CC=C1F.N   activation energy 267 ± 3 kJ/mol, ΔE 106 ± 3 kJ/mol  (loss of ammonia)
  C=CCC(N)(F)C(C)=N   activation energy 283 ± 3 kJ/mol, ΔE 46 ± 3 kJ/mol
  CC(=N)CC/C=C(\N)F   activation energy 315 ± 3 kJ/mol, ΔE 46 ± 3 kJ/mol
  C=CCC(N)(F)C(=C)N   activation energy 334 ± 3 kJ/mol, ΔE 62 ± 3 kJ/mol
  C[C@]1(N)CC[C@@H]2N[C@@]21F   activation energy 357 ± 3 kJ/mol, ΔE 71 ± 3 kJ/mol
  C=CCC(C)(N)C(=N)F   activation energy 415 ± 3 kJ/mol, ΔE 49 ± 3 kJ/mol